Calculated reaction energies (gas phase, electronic energies; products apart; ±0.5 kcal/mol)

{
  "reactant": "C#C[C@H](F)[C@@H](N)Br",
  "reactions_kcal_mol": [
    {
      "product": "Br.C#CC(F)C=N",
      "reaction_energy": 21,
      "type": "loss of hydrogen bromide"
    },
    {
      "product": "Br.C#C/C(F)=C/N",
      "reaction_energy": 16,
      "type": "loss of hydrogen bromide"
    },
    {
      "product": "C=C=CF.N=CBr",
      "reaction_energy": 24
    },
    {
      "product": "NC(Br)C=C=CF",
      "reaction_energy": 0,
      "type": "[1,3] shift of a group"
    },
    {
      "product": "C#C/C=C(/N)Br.F",
      "reaction_energy": 7,
      "type": "loss of hydrogen fluoride"
    }
  ]
}